Isomers by computed energy, eV (electronic energies, gas phase; best shapes found; machine-learned potential, ±0.02 eV)

isomer,energy
NCC1=C(Br)CCC1F,0.00
F[C@H]1CC[C@H](Br)[C@]12CN2,0.50
F[C@H]1CC[C@@H](Br)[C@@]12CN2,0.60
C/C=C(Br)\C(=C\F)CN,0.97

---

isomer,energy
NCCC1=CNN=CC1,0.00
NCCC1=CCN2NC12,1.06
NCCC1=C[NH2+][N-]C=C1,1.32

---

isomer,energy
CC/C=C\C#CSN(C)CC,0.00
C/C=C/CC#CSN(C)CC,0.12
CCC1C=C1[C]SN(C)CC,2.25

---

isomer,energy
[NH2+]=C(O)C/C=N/O,0.00
NC(=O)C/C=[NH+]/O,0.07
NC(=O)C/C=N/[OH2+],1.52

---

isomer,energy
C=C/C=C(\C=C)C=N,0.00
C=CC(C=N)C1=CC1,1.79
C[C@H]1[C@@H](C=N)C12C=C2,2.27

---

isomer,energy
CC1OC=CCC1=N,0.00
C[C@H]1N[C@@H]1CC=C=O,0.95
CC1N=C1CCC=O,1.06
C[C@H]1N[C@]12C[C@@H]2C=O,1.46
CC1N=C1C/C=C/O,1.47
CC1N/C1=C/C=C\O,1.50
C[C@@H](N)C1=C[C@@H]1C=O,1.65
C[C@H]1N[C@]12C/C2=C/O,2.38